Lowest calculated barriers found (gas phase, electronic energies; relative to separate molecules; ±0.8 kcal/mol)

C=C(F)C1=NC1.CC(N)(N)CO
  C=C(F)[C@@]1(N[C@](C)(N)CO)CN1   ΔE -23 kcal/mol; barrier 34 kcal/mol  (addition)
  C[C@@](N)(CO)NC[C@H](F)C1=NC1   ΔE -15 kcal/mol; barrier 41 kcal/mol  (addition)